Lowest calculated barriers found (gas phase, no zero-point energy; products apart)

reaction, barrier, reaction energy (kcal/mol)
C/N=C(\C)C(SC)SC>>C=S.CN/C(C)=C/SC,39 ± 1,28 ± 1
C/N=C(\C)C(SC)SC>>CNC(C)=C(SC)SC,55 ± 1,-2 ± 1
C/N=C(\C)C(SC)SC>>C/N=C(\C)[CH-][S+](C)SC,62 ± 2,34 ± 1
C#C[C@@H](OC)[C@H](C)N>>C=C=CC(C)N.C=O,49 ± 1,9 ± 1
C#C[C@@H](OC)[C@H](C)N>>CO[C@@H]1C=CN[C@H]1C,83 ± 1,-28 ± 1
C=C(O)N(C)C1B/C1=C/N>>C=C([O-])[NH+](C)C1B/C1=C/N,31 ± 1,4 ± 1